Easiest reactions found, calculated (gas phase, electronic energies; relative to the pair in contact; products in contact; ±0.7 kcal/mol)

C=C[O-].COc1ccc(CCl)cc1
* C=COCc1ccc(OC)cc1.[Cl-], reaction energy -24 kcal/mol; activation energy 13 kcal/mol  (substitution at carbon)
* C=COC1C=C(OC)C=CC1=C.[Cl-], reaction energy +11 kcal/mol; activation energy 20 kcal/mol

* * *

CC(=O)[O-].COC(=O)CCl
* CC(=O)O.CO/C([O-])=C/Cl, reaction energy +10 kcal/mol; activation energy 12 kcal/mol  (hydrogen transfer between molecules)
* COC(=O)COC(C)=O.[Cl-], reaction energy -9 kcal/mol; activation energy 12 kcal/mol  (substitution at carbon)
* COC(C)=O.O=C([O-])CCl, reaction energy -3 kcal/mol; activation energy 62 kcal/mol  (substitution at carbon)
* CC(=O)O.[O-]CO[C]CCl, reaction energy +56 kcal/mol; activation energy 84 kcal/mol

* * *

CC(=O)[O-].CCl
* COC(C)=O.[Cl-], reaction energy -10 kcal/mol; activation energy 13 kcal/mol  (substitution at carbon)
* CC([O-])(O)CCl, reaction energy +21 kcal/mol; activation energy 50 kcal/mol  (addition)
* C.O=C([O-])CCl, reaction energy -1 kcal/mol; activation energy 65 kcal/mol

* * *

CC(=O)[O-].O=[N+]([O-])CCl
* CC(=O)OC[N+](=O)[O-].[Cl-], reaction energy -16 kcal/mol; activation energy 14 kcal/mol  (substitution at carbon)
* CC(=O)OCCl.O=N[O-], reaction energy -1 kcal/mol; activation energy 28 kcal/mol  (substitution at carbon)